[R]C=C with ammonia (addition): calculated barriers for 5 substituents R (gas phase, electronic energies; relative to separate molecules; closed-shell steps only; lowest routes found; from a machine-learned potential, ±0.4 kcal/mol)

R = isopropyl: C=CC(C)C.N → CC(C)CCN

barrier relative to R = H, reaction energy (kcal/mol)
R = H, 0.0, -16.6
R = 2-oxopropyl, -4.8, -16.8
R = isopropyl, +3.0, -13.7
R = methyl, +5.4, -14.0
R = 2-hydroxyethyl, +0.8, -13.0
(R = H: 55.6 kcal/mol)